Loss of hydrogen sulfide: 6 computed examples (electronic energies, gas phase; products apart; closed-shell steps only)

barrier, reaction energy in kcal/mol
CC[C@@H](C)[C@@](N)(S)N=N → CCC(C)C(N)=[N+]=[N-].S: 37.4 ± 0.7, 19.1 ± 0.6
CC[C@@H](C)[C@@](N)(S)N=N → CCC(C)C(=N)N=N.S: 47.9 ± 0.6, 15.4 ± 0.6
C[C@H](F)N([C@H](C)Br)[C@@H](C)S → C=CN([C@H](C)F)[C@H](C)Br.S: 56.8 ± 0.7, 19.5 ± 0.7
C=C[C@@](C)(S)[C@@H](C)N(C)C → C=C/C(C)=C(\C)N(C)C.S: 62.9 ± 2.1, 12.7 ± 0.7
CO/C(CS)=N/C(C)Cl → C=C(/N=C(/C)Cl)OC.S: 66.0 ± 0.7, 24.0 ± 0.6
C=CCC(S)CC → C=CC/C=C\C.S: 70.0 ± 0.6, 21.9 ± 0.5